[1,3] hydrogen shift, calculated barrier and reaction energy (gas phase, no zero-point energy; closed-shell steps only; from a machine-learned potential)

(barrier, reaction energy; kcal/mol)
- NC=C=C1COCN1 → N=C/C=C1\COCN1: 44.2 ± 0.6, -22.6 ± 0.6
- CCN(N)C(C)C#N → CCN([NH3+])[C-](C)C#N: 60.2 ± 0.6, +57.2 ± 0.6
- CNC1=C(C)SCC1 → C/N=C1\CCSC1C: 67.3 ± 0.6, -3.0 ± 0.6
- C/[O+]=C(/O)Cc1ccc(C#N)cc1 → C[OH+]C(=O)Cc1ccc(C#N)cc1: 47.4 ± 0.9, +20.4 ± 0.9
- C[BH2-]/[NH+]=C/Cc1cccs1 → CBNCCc1cccs1: 26.9 ± 0.7, -33.3 ± 0.7
- C=C(O)OC(C)C(C)(F)F → CC(=O)OC(C)C(C)(F)F: 46.7 ± 0.7, -28.1 ± 0.7
- C=C/C(=N\OC)NO → C=C/C(=N\O)NOC: 45.5 ± 0.6, +1.4 ± 0.6
- C=C1CCC(O)=C=C1C → C=C1CCC(=O)C=C1C: 20.9 ± 0.4, -50.4 ± 0.4
- C/N=N/C(C)(OC)C(=O)C=N → C=NNC(C)(OC)C(=O)C=N: 67.6 ± 0.8, -0.1 ± 0.8
- CC1CC=C(Cl)C(N)=N1 → CC1CC=C(Cl)C(=N)N1: 46.2 ± 0.6, -0.6 ± 0.6
- C[C@@H](N)C(=N)[C@H]1CCON1 → CC(N)/C(N)=C1/CCON1: 71.5 ± 0.7, +5.0 ± 0.7
- N=C=C(N)C(F)=C=S → N=CC(=N)C(F)=C=S: 48.9 ± 0.6, -18.8 ± 0.6
- C/N=C(\Br)CCO → CN/C(Br)=C/CO: 72.7 ± 0.5, +12.4 ± 0.5
- CC1=C(O)CC(=O)O1 → Cc1oc(O)cc1O: 75.9 ± 0.4, +12.2 ± 0.3